Easiest reactions found, calculated (gas phase, electronic energies; relative to separate molecules; products in contact; closed-shell steps only; from a machine-learned potential)

{
 "reactant": "C=C(S)N=N.FC1CON1",
 "reactions_kj_mol": [
  {
   "product": "CC(=[SH+])N=N.FC1CO[N-]1",
   "barrier": 185,
   "reaction_energy": 107,
   "error": 9,
   "type": "hydrogen transfer between molecules"
  },
  {
   "product": "C=C(S)[N-][NH2+]C1(F)CON1",
   "barrier": 194,
   "reaction_energy": 45,
   "error": 9,
   "type": "addition"
  }
 ]
}